Lowest calculated barriers found (gas phase, no zero-point energy; reactants and products apart; closed-shell steps only; machine-learned potential, ±3 kJ/mol)

**C=C=C(O)[SiH3].ONC1=CCN1**

| product | barrier (kJ/mol) | reaction energy (kJ/mol) |
|---|---|---|
| C=C[C@@](O)([SiH3])[C@H]1CN=C1NO | 88 | -190 |
| C=C[C@@](O)([SiH3])[C@H]1CN/C1=N/O | 119 | -234 |
| C=C[C@@](O)([SiH3])[C@@]1(NO)C=CN1 | 173 | -153 |

**C/C=C(/Br)C(C)C(C)C**

| product | barrier (kJ/mol) | reaction energy (kJ/mol) |
|---|---|---|
| C/C=C(\Br)CC.C=CC | 250 | +98 |
| Br.CC=C=C(C)C(C)C | 260 | +125 |
| Br.CC#CC(C)C(C)C | 266 | +122 |
| C.C=C/C(Br)=C\C(C)C | 389 | +83 |
| CC[C@@]1(Br)C[C@@H](C)[C@@H]1C | 428 | -2 |